Ring closure (ring of 4): 6 computed examples (electronic energies, gas phase; machine-learned potential, ±2 kJ/mol)

barrier in kJ/mol
NC1=CC(O)C=C=C1 | NC1=CC2=C[C@@H](O)[C@H]12 | 201
C=C(CF)C(C)=O | CC1=C(CF)CO1 | 218
C=C(C)C1=CCC(C)=N1 | CC1=NC2=C(C)CC2C1 | 218
C=C(C)C(=C=O)SC | CSC1=C(C)CC1=O | 114
CC(C)=C(Cl)C=C=CF | CC1(C)C(Cl)=C/C1=C/F | 148
C=CN=C=C=C=CS | SC=C=C=C1CC=N1 | 158